Calculated relative energies of isomers, kJ/mol (electronic energies, gas phase; best shapes found; ±2 kJ/mol)

CC(=O)OCCC#N  0
CC(=O)OCC=C=N  107
C=C(O)OCCC#N  112
CC(=O)OC1CC1=N  178
CC(=O)OCC1C=N1  182